Computed reactions and their energies (gas phase, no zero-point energy; reactants and products apart; closed-shell steps only; ±3 kJ/mol)

reactant: C=C(F)[C@H]1O[C@@H]1OC
product: C=C(F)C(=O)COC
reaction energy: -71 kJ/mol

reactant: C=C(F)[C@H]1O[C@@H]1OC
product: C=C(F)C(C=O)OC
reaction energy: -54 kJ/mol

reactant: C=C(F)[C@H]1O[C@@H]1OC
product: COC(=O)/C=C(\C)F
reaction energy: -196 kJ/mol

reactant: C=C(F)[C@H]1O[C@@H]1OC
product: COC1CC(F)=CO1
reaction energy: -77 kJ/mol

reactant: C=C(F)[C@H]1O[C@@H]1OC
product: COC1C=C(F)CO1
reaction energy: -80 kJ/mol

reactant: C=C(F)[C@H]1O[C@@H]1OC
product: C=C(F)C(C)OC=O
reaction energy: -166 kJ/mol

reactant: CC1OC/C1=C(\F)NN
product: CC1OCC1=C=NN.F
reaction energy: 71 kJ/mol

reactant: CC1OC/C1=C(\F)NN
product: C[C@H]1OC[C@@H]1/C(F)=N/N
reaction energy: -77 kJ/mol

reactant: CC1OC/C1=C(\F)NN
product: C=C/C(CO)=C(/F)NN
reaction energy: -53 kJ/mol

reactant: CC1OC/C1=C(\F)NN
product: C.N/N=C(\F)C1=COC1
reaction energy: 27 kJ/mol

reactant: C/C=C/OC(O)(CC)NC
product: CCC(=O)NC.CCC=O
reaction energy: -59 kJ/mol

reactant: C/C=C/OC(O)(CC)NC
product: C/C=C/O.CCC(=O)NC
reaction energy: -23 kJ/mol

reactant: C/C=C/OC(O)(CC)NC
product: CC/C(O)=N\C.CCC=O
reaction energy: -3 kJ/mol

reactant: C/C=C/OC(O)(CC)NC
product: C/C=C/O.CC/C(O)=N/C
reaction energy: 38 kJ/mol

reactant: C/C=C/OC(O)(CC)NC
product: C/C=C/O/C(CC)=N\C.O
reaction energy: 49 kJ/mol

reactant: C/C=C/OC(O)(CC)NC
product: C/C=C(/NC)O/C=C/C.O
reaction energy: 80 kJ/mol

reactant: C/C=C/OC(O)(CC)NC
product: C/C=C/OC(=O)NC.CC
reaction energy: -44 kJ/mol

reactant: C#CN(C)C(=C)SC
product: CSC1=[N+](C)[C-]=CC1
reaction energy: 16 kJ/mol

reactant: C#CN(C)C(=C)SC
product: C#CSC.C=C=NC
reaction energy: 88 kJ/mol

reactant: C#CN(C)C(=C)SC
product: C=C1CSC(=C)N1C
reaction energy: -185 kJ/mol

reactant: CONC1=CC(C)OC1
product: C=O.CC1CC(=N)CO1
reaction energy: -115 kJ/mol

reactant: CONC1=CC(C)OC1
product: C=C(CC(C)=O)NOC
reaction energy: -37 kJ/mol

reactant: CONC1=CC(C)OC1
product: C.CONc1ccoc1
reaction energy: 23 kJ/mol

reactant: C=CN(CC)N=C
product: C#N.C/C=N/CC
reaction energy: -77 kJ/mol

reactant: C=CN(CC)N=C
product: C=C.C=N/N=C/C
reaction energy: 57 kJ/mol

reactant: C=CN(CC)N=C
product: C=C.C=N/N=C\C
reaction energy: 65 kJ/mol

reactant: C=CN(CC)N=C
product: C=C.C=C/N=N\C
reaction energy: 130 kJ/mol

reactant: C=CN(CC)N=C
product: C=C.C=CNN=C
reaction energy: 90 kJ/mol

reactant: C=C1COC1(F)NCC
product: C=C1CO/C1=N\CC.F
reaction energy: 29 kJ/mol

reactant: C=C1COC1(F)NCC
product: C=C(CO)/C(F)=N/CC
reaction energy: -67 kJ/mol

reactant: C=C1COC1(F)NCC
product: C=C=C.CCNC(=O)F
reaction energy: -23 kJ/mol

reactant: C=C1COC1(F)NCC
product: C=C(CF)C(=O)NCC
reaction energy: -128 kJ/mol

reactant: CC(C)=C(C)C(=N)S
product: CC(C)=C(C)C(N)=S
reaction energy: -47 kJ/mol

reactant: CC(C)=C(C)C(=N)S
product: C=C(C)/C(C)=C(\N)S
reaction energy: 17 kJ/mol

reactant: CC(C)=C(C)C(=N)S
product: CC1=C(S)NC1(C)C
reaction energy: 58 kJ/mol

reactant: CC(C)=C(C)C(=N)S
product: CC(C)C1(C)SC1=N
reaction energy: 13 kJ/mol

reactant: C=C(C#N)C#N.CC1B(N)C1=O
product: C[C@H]1B(N)[C@]12N=C=C(C#N)CO2
reaction energy: 54 kJ/mol

reactant: N#COC1(Cl)CN=C1Br
product: O=C=NN1CC(Cl)=C1Br
reaction energy: 31 kJ/mol

reactant: N#COC1(Cl)CN=C1Br
product: ClC1=CN=C1Br.N=C=O
reaction energy: 87 kJ/mol

reactant: C=C=C(C)ON.CO/N=C1\NS1
product: C=C(C(C)=O)N(OC)C1=NS1.N
reaction energy: -287 kJ/mol

reactant: C=CC#CN(C)CC
product: C=C.C=CC=C=NC
reaction energy: 36 kJ/mol

reactant: C=CC#CN(C)CC
product: CC=C=[C-]/[N+](C)=C\C
reaction energy: 122 kJ/mol

reactant: C=CC#CN(C)CC
product: C=C.C=CC#CNC
reaction energy: 96 kJ/mol